Lowest calculated barriers found (electronic energies, gas phase; relative to separate molecules; from a machine-learned potential, ±3 kJ/mol)

Start: C#CCC1CS1.FC1C=C1S
1. C=C(C[C@H]1CS1)[C@@H]1C(=S)[C@H]1F; energy change -176 kJ/mol; barrier 116 kJ/mol